[1,5] hydrogen shift, calculated reaction energy and barrier (electronic energies, gas phase; closed-shell steps only; from a machine-learned potential, ±3 kJ/mol)

(reaction energy, barrier; kJ/mol)
- C=C1/C(=C\N)C[C@H](C)C[C@@H]1C → CC1=C(C=N)C[C@H](C)C[C@@H]1C: -12, 126
- C#CCCP(O)NC=C → C#CCCP([O-])/[NH+]=C/C: 47, 148
- C=N/C(=C\CCO)NC → C/N=C(\C=C\CO)NC: -23, 145
- CC1CN/C1=C\C=O → CC1CN=C1/C=C\O: 15, 43
- CC=C=C=CCP → CCC#C/C=C/P: -37, 264
- CC(N)/N=C\C(=C/Cl)CN → C/C(N)=N\C=C(\CN)CCl: -83, 162
- CC(=O)/N=C1/CC1Br → C/C(O)=N/C1=C(Br)C1: 66, 177
- C=C(/C=C/N)SC → CS/C(C)=C\C=N: -7, 320
- C=C(/C=C/N)SC → CS/C(C)=C/C=N: -10, 339
- C=C(/C=C/CF)OCCl → C/C(=C\C=C/F)OCCl: -19, 307
- CCC1CC(N)=C(C)C=N1 → CCC1=NC=C(C)C(N)C1: 20, 193
- C/C=C(S)\C=C(\C)S → CC/C(S)=C\C(C)=S: -8, 90
- C=C=C1CCCC(=C)C1=S → C#CC1=C(S)C(=C)CCC1: -12, 126
- CC(C)C(C)C(=O)C#CN → CC(C)C(C)C(O)=C=C=N: 28, 192
- CCC(=C=C=C=O)C=N → CCC(=C=N)C#CC=O: 25, 267
- C=C(S)C(=O)/C=C/C → C=C/C=C(\O)C(=C)S: 41, 284
- CC#CC1(Cl)CCCN1 → C=C=[C-]C1(Cl)CCC[NH2+]1: 224, 253